Calculated reactions, lowest barriers found (gas phase, electronic energies; reactants and products apart; from a machine-learned potential, ±0.6 kcal/mol)

reactant: C/C=N\C=N\O
product: C=C/N=C\NO
barrier: 33 kcal/mol
reaction energy: +9 kcal/mol

* * *

reactant: COC(N)(O)C1CC1
product: CO.NC(=O)C1CC1
barrier: 34 kcal/mol
reaction energy: -4 kcal/mol

reactant: COC(N)(O)C1CC1
product: COC(=O)C1CC1.N
barrier: 36 kcal/mol
reaction energy: -8 kcal/mol

reactant: COC(N)(O)C1CC1
product: COC(=N)C1CC1.O
barrier: 46 kcal/mol
reaction energy: +6 kcal/mol

reactant: COC(N)(O)C1CC1
product: CO.N=C(O)C1CC1
barrier: 54 kcal/mol
reaction energy: +10 kcal/mol

reactant: COC(N)(O)C1CC1
product: COC(N)=C1CC1.O
barrier: 55 kcal/mol
reaction energy: +29 kcal/mol

reactant: COC(N)(O)C1CC1
product: C1CC1.COC(N)=O
barrier: 71 kcal/mol
reaction energy: -8 kcal/mol

* * *

reactant: O=C1C=CC([O-])(O)C=C1
product: O=C1C=CC([O-])=CC1O
barrier: 14 kcal/mol
reaction energy: -1 kcal/mol

reactant: O=C1C=CC([O-])(O)C=C1
product: C=CC(=O)/C=C\C(=O)[O-]
barrier: 38 kcal/mol
reaction energy: -11 kcal/mol

* * *

reactant: CC#CC#CN.NC(=O)n1cnc(=O)s1
product: CC(=C=C=C=N)C1N=C(O)SN1C(N)=O
barrier: 21 kcal/mol
reaction energy: -5 kcal/mol

reactant: CC#CC#CN.NC(=O)n1cnc(=O)s1
product: CC1=C=C=C(N)C2(N=CN(C(N)=O)S2)O1
barrier: 49 kcal/mol
reaction energy: +24 kcal/mol